Computed barriers for different R in [R]C=CC=C with nitrone ([3+2] cycloaddition) (gas phase, no zero-point energy; relative to separate molecules; lowest routes found; from a machine-learned potential, ±0.7 kcal/mol)

R = methyl: C=C/C=C/C.C=[N+](C)[O-] → C/C=C/C1CON(C)C1

R,barrier / kcal/mol,reaction energy / kcal/mol
dimethylphosphino,14.0,-27.0
H,14.7,-27.1
propynyl,14.8,-26.5
methyl,15.3,-25.5
tert-butyl,17.2,-27.0
hydroxy,18.1,-26.5